Ring closure (ring of 4), calculated barrier and reaction energy (gas phase, no zero-point energy)

(barrier, reaction energy; kJ/mol)
CS(=O)(=O)C(Cl)C[O-]>>CS1(=O)([O-])OCC1Cl  88 ± 3  85 ± 2
CC(=S)/N=C\Br>>CC1=NC(Br)S1  125 ± 2  12 ± 2
FC(=C=C1NS1)N=C=S>>FC1=NC(=S)/C1=C1/NS1  135 ± 3  7 ± 3
C=CN=C=C(C)C(=O)O>>C/C(C(=O)O)=C1\CC=N1  170 ± 3  12 ± 3
C=CC(=C)C(C)(O)O>>CC(O)(O)C1=CCC1  184 ± 1  34 ± 1
CC(C)=C(N=C=O)N(C)C>>CN(C)C1=NC(=O)C1(C)C  193 ± 3  -6 ± 3